[4+2] cycloaddition, calculated barrier and reaction energy (electronic energies, gas phase; relative to separate molecules)

barrier, reaction energy in kcal/mol
C=C1C(=O)C1=O.O=C=C1C2=CC12 | O=C1C(=O)C12C[C@H]1C3=C(C2=O)[C@H]31 | -4.5 ± 0.5 | -32.5 ± 0.5
C/C=C/OPO.C=C=CC(=S)Br | C=C1C=C(Br)S[C@H](C)[C@H]1OPO | 11.1 ± 0.9 | -54.8 ± 0.8
C/C=N\N=S.C=C=NCCN | CC1C/C(=N/CCN)SN=N1 | 15.7 ± 0.9 | -60.2 ± 0.8
Brc1ccncc1.C=NC1=CC1C | C=N[C@]12[C@H]([C@@H]3C=N[C@H]1C=C3Br)[C@H]2C | 17.7 ± 0.9 | -28.5 ± 0.9
Brc1ccncc1.C=NC1=CC1C | C=N[C@]12[C@H]([C@H]3C=N[C@@H]1C=C3Br)[C@H]2C | 20.4 ± 0.9 | -27.3 ± 0.9
C/C=C/N=S.O=C1NCC1Cl | C[C@H]1C=NSO[C@]12NC[C@@H]2Cl | 26.8 ± 2.1 | -19.4 ± 2.1
C=C(C)C(=O)Br.N#CN(S)C#N | CC1=C(Br)OC(N(S)C#N)=NC1 | 28.8 ± 0.8 | -18.7 ± 0.8
CC(=S)/N=C\Br.CC1=NC1(C)F | CC1=N[C@H](Br)[C@]2(C)N(S1)[C@]2(C)F | 29.4 ± 0.9 | -27.2 ± 0.8
C=C(F)C(C)=O.CC(C)(Br)C#N | CC1=C(F)CN=C(C(C)(C)Br)O1 | 29.9 ± 0.8 | -14.1 ± 0.8
Brc1ccncc1.C=NC1=CC1C | C[C@H]1C2=NC[C@H]3C=NC=C[C@@]3(Br)[C@@H]21 | 33.5 ± 0.9 | -20.5 ± 0.9
C#COPO.CCc1ccsn1 | CCC1=CC2C=C(OPO)N1S2 | 37.7 ± 0.8 | -1.5 ± 0.8
NC(=O)n1cnc(=O)s1.S=CC1=CC1 | NC(=O)N1SC2=N[C@H]1[C@@]1(C=S)C[C@H]1O2 | 46.4 ± 1.0 | 24.5 ± 1.0